Easiest reactions found, calculated (gas phase, no zero-point energy; products apart; from a machine-learned potential)

Reactant: O=N[C@H]1CC(=O)[C@H](F)CO1
Product: O=CC(F)C(=O)C/C=N\O
Barrier: 187 ± 3 kJ/mol
Reaction energy: -56 ± 3 kJ/mol

Reactant: O=N[C@H]1CC(=O)[C@H](F)CO1
Product: F.O=NC1CC(=O)C=CO1
Barrier: 272 ± 3 kJ/mol
Reaction energy: +4 ± 3 kJ/mol

Reactant: O=N[C@H]1CC(=O)[C@H](F)CO1
Product: O=C1C/C(=N\O)OCC1F
Barrier: 283 ± 3 kJ/mol
Reaction energy: -78 ± 3 kJ/mol

Reactant: O=N[C@H]1CC(=O)[C@H](F)CO1
Product: O=N/C=C/C(=O)C(F)CO
Barrier: 286 ± 3 kJ/mol
Reaction energy: +37 ± 9 kJ/mol

Reactant: O=N[C@H]1CC(=O)[C@H](F)CO1
Product: O=N[C@H]1C=C(O)[C@H](F)CO1
Barrier: 292 ± 3 kJ/mol
Reaction energy: +27 ± 3 kJ/mol